Computed reactant, transition state and product (gas phase, no zero-point energy; machine-learned potential, ±0.6 kcal/mol)

C=NN(C)C(N)CCO → C/N=N\C.N=CCCO

Start (Å)
C 0.700 -1.942 2.301
N 0.358 -0.790 1.853
N 0.274 -0.572 0.512
C 0.233 -1.726 -0.356
C -0.662 0.525 0.240
N -2.070 0.185 0.354
C -0.408 1.157 -1.119
C 1.019 1.639 -1.308
O 1.380 2.646 -0.375
H 0.923 -2.808 1.686
H 0.797 -2.028 3.373
H 1.196 -2.236 -0.349
H 0.034 -1.405 -1.374
H -0.537 -2.448 -0.050
H -0.435 1.253 1.016
H -2.256 -0.213 1.266
H -2.337 -0.499 -0.342
H -0.664 0.462 -1.924
H -1.099 1.997 -1.217
H 1.717 0.823 -1.136
H 1.157 1.994 -2.333
H 0.830 3.415 -0.541

Saddle point (Å), 60.2 kcal/mol above the start
C -0.245 -2.173 1.639
N 0.678 -1.189 1.770
N 1.294 -0.701 0.752
C 1.213 -1.480 -0.492
C -0.717 0.857 0.581
N -1.558 0.071 1.213
C -0.711 0.969 -0.904
C 0.508 1.725 -1.410
O 0.509 3.071 -0.954
H -0.256 -2.863 0.799
H -0.608 -2.564 2.581
H 1.678 -2.457 -0.341
H 1.764 -0.946 -1.261
H 0.193 -1.659 -0.844
H -0.172 1.609 1.139
H -1.501 0.225 2.214
H -1.299 -1.079 1.173
H -0.797 -0.012 -1.372
H -1.613 1.520 -1.191
H 1.414 1.280 -1.003
H 0.554 1.681 -2.499
H -0.187 3.545 -1.412

Product (Å), 19.8 kcal/mol from the start
C 0.519 -2.336 1.403
N 1.320 -1.318 0.703
N 1.210 -1.210 -0.530
C 0.274 -2.094 -1.247
C -1.340 1.215 0.496
N -1.842 0.051 0.641
C -0.548 1.576 -0.717
C 0.825 2.127 -0.351
O 0.733 3.351 0.369
H 0.767 -3.337 1.050
H 0.751 -2.263 2.460
H 0.500 -3.146 -1.072
H 0.371 -1.875 -2.305
H -0.746 -1.888 -0.919
H -1.440 1.994 1.252
H -2.331 -0.007 1.532
H -0.544 -2.156 1.241
H -0.443 0.696 -1.350
H -1.092 2.338 -1.284
H 1.348 1.429 0.299
H 1.425 2.250 -1.255
H 0.430 4.031 -0.235

Bond lengths, start to saddle to product (Å; atoms in order): N3–C5 1.47, 2.55, 3.67; N6–H17 1.01, 1.18, 2.63; C1–H17 4.28, 1.59, 1.09